Computed reactions and their energies (electronic energies, gas phase; reactants and products apart; closed-shell steps only; machine-learned potential)

Start: C[C@@H]1C(=N)[C@H]1S.FC1=C2CC12F
  CC1=C(N[C@@]2(F)[C@H]3C[C@]32F)[C@H]1S   energy change -37.1 ± 0.8 kcal/mol  (addition)

Start: CN1OC1=C=N.S=CC12C=C1O2
  C[N+]1=C(C(=N)C2=C/C(=C\[S-])O2)O1   energy change -70.8 ± 2.3 kcal/mol

Start: CO/C(N)=C\NP(C)F
  C=PF.COC(N)C=N   energy change +38.8 ± 0.6 kcal/mol
  CO.CP(F)NC=C=N   energy change +29.6 ± 0.6 kcal/mol  (loss of methanol)
  CO/C(N)=C\N=P/C.F   energy change +41.0 ± 0.6 kcal/mol  (loss of hydrogen fluoride)
  CO/C(N)=C\N=P\C.F   energy change +41.0 ± 0.6 kcal/mol  (loss of hydrogen fluoride)
  CC(NP(C)F)C(N)=O   energy change -38.6 ± 0.6 kcal/mol  ([1,3] shift of a group)

Start: C=CO/C=N/C(O)CC
  C=COC=N.CCC=O   energy change +12.3 ± 0.6 kcal/mol
  C=C.C=COC/N=C/O   energy change +27.0 ± 0.6 kcal/mol  (loss of ethylene)
  C=CO/C=N/C=C/C.O   energy change +13.2 ± 0.6 kcal/mol  (loss of water)
  CCC(O)/N=C/CC=O   energy change -8.7 ± 0.6 kcal/mol  ([1,3] shift of a group)